Calculated relative energies of isomers, kcal/mol (gas phase, electronic energies; best shapes found)

isomer,energy
O=C=C=C(O)/C=C/C=C/O,0.0
O=C=CC(=O)C=C=CCO,3.6 ± 0.4
O=C=C/C(O)=C\C#CCO,15.0 ± 0.4
C#C/C=C(/O)C(=C=O)CO,16.1 ± 0.4
O=C=C=C(O)C=C=CCO,21.3 ± 0.4
O=C=C=C(O)CC1=CCO1,24.8 ± 0.4

isomer,energy
C[SiH2][C@@H]1C[C@H](C)[C@@H](Br)C1,0.0
C=C[C@@H](Br)C[C@@H](C)[SiH2]C,17.8 ± 0.6
C/[SiH]=C/C[C@H](C)[C@H](C)Br,32.7 ± 0.6

isomer,energy
CC[C@@]1(C)[C@@H](Br)C(=O)N1C,0.0
CCC1=NC(C)(CBr)OC1,1.5 ± 0.7
C=C(CC)N(C)C(=O)CBr,6.1 ± 0.7
CC/C(CC(=O)CBr)=N\C,12.1 ± 0.7
C/C=C(\CC(=O)CBr)NC,12.7 ± 0.7
CC/C(C)=[N+](C)/C([O-])=C/Br,37.2 ± 0.7

isomer,energy
CCC1=NSCC(Cl)=C1,0.0
C=C(Cl)C1SN=C1CC,21.5 ± 0.6
C=C(Cl)C/C(=C/C)N=S,36.3 ± 2.1

isomer,energy
CBNCCc1cccs1,0.0
C[BH2-]/[NH+]=C/Cc1cccs1,33.3 ± 0.7
C[BH2-][N+]1=CCC12C=CCS2,61.8 ± 0.7
C[BH2-]/[NH+]=C/CC1=CC[C]S1,93.4 ± 0.7

isomer,energy
C=C/C=C(\O)C(=C)C,0.0
C=C1C[C@H]2C[C@]1(O)C2,3.0 ± 0.3
C=C(C)C1(O)C=CC1,17.3 ± 0.3